[1,3] hydrogen shift, calculated (electronic energies, gas phase; closed-shell steps only)

barrier, reaction energy in kJ/mol
- C=C1CC([SiH2]O)=CCN1 → CC1=NCC=C([SiH2]O)C1: 246 ± 3, -34 ± 3
- CC1(Cl)CCC(=O)C(=O)N1 → CC1(Cl)CCC(=O)C(O)=N1: 189 ± 3, 38 ± 3
- C=C(O)C(=C)NO → C=C(O)/C(C)=N\O: 228 ± 2, -62 ± 2
- O=C=NC1OCCO1 → O=CN=C1OCCO1: 253 ± 2, 17 ± 2
- CC1C(CO)=C1N(C)C → C[C@H]1C(=[N+](C)C)[C@H]1C[O-]: 234 ± 3, 115 ± 3
- C/N=C1\CCC1OC → CNC1=C(OC)CC1: 356 ± 2, 22 ± 2
- CC1(SC=S)NCNC1=O → CC1(SC=S)NCN=C1O: 245 ± 3, 54 ± 3
- N=C1NOC(F)C1=N → N=C1C(N)=NOC1F: 220 ± 2, -55 ± 2
- CC(=S)C(C=O)=C(C)C → C=C(S)C(C=O)=C(C)C: 251 ± 3, 18 ± 3
- C#C/C(F)=C(/C)C(C)=S → C#C/C(F)=C(/C)C(=C)S: 241 ± 3, 20 ± 3
- CC([O-])(F)F → [CH2-]C(O)(F)F: 239 ± 2, 184 ± 2
- CON([BH2-]C(=S)OCO)C#[NH+] → CON(BC(=S)OCO)C=N: 94 ± 3, -153 ± 3
- CC1=N[C@H]2CO[C@](C)(N2)O1 → C=C1N[C@H]2CO[C@](C)(N2)O1: 308 ± 3, 82 ± 3
- CC(C)=NC(=O)C(F)(Cl)Cl → C=C(C)NC(=O)C(F)(Cl)Cl: 279 ± 3, -14 ± 3
- C=CC=C=CC(C)C(=C)C → C=C/C=C/C=C(\C)C(=C)C: 276 ± 2, -88 ± 2
- NOC/C(O)=C1\NC=C1F → NOCC(O)C1=NC=C1F: 282 ± 3, 98 ± 3
- CNO/C=C(/O)S → C[N-]OCC(O)=[SH+]: 269 ± 2, 175 ± 9
- CC(=O)C1=NCN1C → C=C(O)C1=NCN1C: 297 ± 2, 30 ± 2
- CC(=S)/C=C(\C)N → CC(N)=C=C(C)S: 252 ± 2, 95 ± 2
- CC1(Cl)CCC(=O)C(=O)N1 → CC1(Cl)CC=C(O)C(=O)N1: 294 ± 3, -10 ± 3
- [O-]/C(O)=C/C1CCC1 → OC(O)=[C-]C1CCC1: 300 ± 1, 215 ± 1
- C=C(N)N(N)SCO → CC(=N)N(N)SCO: 245 ± 2, -51 ± 2
- NC1=C=NC(NO)OC1 → N=C1C=NC(NO)OC1: 133 ± 3, -166 ± 3
- CO[C@](C)(/C=C/O)[C@H](N)F → CO[C@](C)(CC=O)[C@H](N)F: 259 ± 3, -32 ± 3
- CC(C)C(=S)CF → CC(C)=C(S)CF: 255 ± 2, 4 ± 2